Isomers, calculated energies in kcal/mol (electronic energies, gas phase; best shapes found; from a machine-learned potential, ±0.8 kcal/mol)

O=C=C(O)SC1CCC(=O)C1 < O=C=C(O)SC1C=C(O)CC1 ≈ O=C=C(O)SC1CC=C(O)C1
0, 11, 11